Isomers by computed energy, kJ/mol (gas phase, electronic energies; best shapes found; ±1.8 kJ/mol)

isomer,energy
CO[C@]1(C)CCC[C@H](N)[C@H]1Cl,0
CO[C@@]1(C)[C@H](Cl)[C@@H](N)C[C@@H]1C,18
CO[C@@]1(C)[C@H](Cl)[C@](C)(N)[C@@H]1C,68
C=C[C@@](C)(OC)[C@H](Cl)[C@H](C)N,99

isomer,energy
N#CCC(N)=O,0
O=C1CN=CN1,21
[C-]#[N+]CC(N)=O,97
[C-]#[N+]CC(=N)O,148
NC(=O)C1C=N1,175
[C-]#[N+]/C=C(\N)O,177
NC(=O)C1=NC1,184